Calculated reactions, lowest barriers found (gas phase, no zero-point energy; reactants and products apart; closed-shell steps only)

From C=CC=C.N#C/C=C\C=O

| product | reaction energy (kJ/mol) | barrier (kJ/mol) |
|---|---|---|
| N#C[C@H]1CC=CC[C@H]1C=O | -178 ± 3 | 71 ± 3 |
| N#C/C=C\C1CC=CCO1 | -106 ± 3 | 100 ± 3 |
| C=C[C@H]1CN=C=C[C@H]1C=O | 90 ± 3 | 186 ± 3 |

* * *

From CNC.O=C/C=C/CO

| product | reaction energy (kJ/mol) | barrier (kJ/mol) |
|---|---|---|
| CNCC(/C=C\O)CO | -74 ± 3 | 189 ± 3 |
| CN(C)C(C=O)CCO | -63 ± 3 | 191 ± 3 |
| CN(C)C(CO)CC=O | -80 ± 3 | 321 ± 3 |

* * *

From CCOCCC(=O)F

| product | reaction energy (kJ/mol) | barrier (kJ/mol) |
|---|---|---|
| C=CC(=O)F.CCO | 71 ± 2 | 246 ± 2 |
| CCOCC=C=O.F | 133 ± 2 | 264 ± 2 |
| C=C.O=C(F)CCO | 73 ± 2 | 301 ± 2 |
| CCOC/C=C(/O)F | 112 ± 2 | 338 ± 2 |
| CCOC/C=C(\O)F | 85 ± 2 | 342 ± 2 |
| CCOCCF.[C-]#[O+] | 91 ± 2 | 403 ± 2 |

* * *

From C=CC/C(OC)=C(\C)O

| product | reaction energy (kJ/mol) | barrier (kJ/mol) |
|---|---|---|
| CO[C@]1(C(C)=O)C[C@@H]1C | -27 ± 2 | 225 ± 2 |
| C=CCC(OC)C(C)=O | -33 ± 2 | 301 ± 2 |
| C#C.C=C(OC)C(C)O | 165 ± 2 | 333 ± 2 |